Computed reactions, easiest found (gas phase, no zero-point energy; reactants and products apart; closed-shell steps only; from a machine-learned potential)

CNC1N=C(C)C(=S)O1

| product | barrier (kJ/mol) | reaction energy (kJ/mol) | kind |
|---|---|---|---|
| CN/C=N/C1(C)SC1=O | 92 ± 3 | 52 ± 3 | [3,3] sigmatropic shift |
| C/N=C\N=C(\C)C(O)=S | 214 ± 3 | 77 ± 3 |  |
| C=N.CC1N=COC1=S | 218 ± 3 | 111 ± 3 |  |
| C/[NH+]=c1/[nH]c(C)c([S-])o1 | 266 ± 3 | 57 ± 3 | [1,2] hydrogen shift |
| CNc1nc(C)c(S)o1 | 327 ± 3 | -19 ± 3 | [1,5] hydrogen shift |

---

O=NC(=S)CO.ON/C=C\F

| product | barrier (kJ/mol) | reaction energy (kJ/mol) | kind |
|---|---|---|---|
| O=N[C@](S)(CO)[C@@H](F)/C=N\O | 70 ± 3 | -154 ± 3 | addition |
| OC/C(=N\O)SON/C=C\F | 180 ± 3 | -103 ± 3 | addition |

---

C[C@H](NC=N)[C@@](C)(O)C=O

| product | barrier (kJ/mol) | reaction energy (kJ/mol) | kind |
|---|---|---|---|
| C[C@H](/N=C/N)[C@@](C)(O)C=O | 210 ± 3 | 4 ± 3 | [1,3] hydrogen shift |
| C/C(O)=C(\C)NC=N.C=O | 245 ± 3 | 114 ± 3 | loss of formaldehyde |
| CC(=O)C=O.CCNC=N | 407 ± 3 | 87 ± 3 |  |

---

CCC(N)CON

| product | barrier (kJ/mol) | reaction energy (kJ/mol) | kind |
|---|---|---|---|
| CCC([NH3+])[CH-]ON | 290 ± 2 | 266 ± 2 | [1,3] hydrogen shift |
| C/C=C\CON.N | 322 ± 2 | 72 ± 2 | loss of ammonia |
| CC/C=C\ON.N | 327 ± 2 | 58 ± 2 | loss of ammonia |

---

CCC1=C(N)CCCN1

| product | barrier (kJ/mol) | reaction energy (kJ/mol) | kind |
|---|---|---|---|
| C=C.C=C(N)C(=N)CC | 248 ± 3 | 126 ± 3 | retro-[4+2] cycloaddition |
| C.C=C1NCCCC1=N | 297 ± 3 | 68 ± 3 | loss of methane |
| CCC1NCCCC1=N | 301 ± 3 | 0 ± 3 | [1,3] hydrogen shift |
| CCC1=C(N)C[CH-]C[NH2+]1 | 320 ± 3 | 301 ± 3 | hydrogen shift |
| CCC1=C([NH3+])[CH-]CCN1 | 325 ± 3 | 297 ± 3 | [1,3] hydrogen shift |
| C=N/C(CC)=C(/N)CC | 447 ± 3 | 60 ± 3 |  |

---

C=C1COCOC1C

| product | barrier (kJ/mol) | reaction energy (kJ/mol) | kind |
|---|---|---|---|
| C/C=C(/C)COC=O | 230 ± 1 | -65 ± 2 |  |
| C=C(C)C(C)OC=O | 231 ± 2 | -72 ± 1 |  |
| C=C(C=O)C(C)OC | 428 ± 9 | 11 ± 1 |  |

---

CCC1CC=C1C(C)=N

| product | barrier (kJ/mol) | reaction energy (kJ/mol) | kind |
|---|---|---|---|
| C=C/C(=C/CC)C(C)=N | 149 ± 3 | -19 ± 3 | ring opening |
| C/C=C\CC=C=C(C)N | 263 ± 3 | 62 ± 3 |  |

---

BC(C)N1CS1.CNC1CSN1

| product | barrier (kJ/mol) | reaction energy (kJ/mol) | kind |
|---|---|---|---|
| CN[C@H](C[BH2-][C@H](C)N1CS1)[NH+]=S | 161 ± 9 | 71 ± 9 |  |

---

CC[SiH2]c1ccc(C)cc1

| product | barrier (kJ/mol) | reaction energy (kJ/mol) | kind |
|---|---|---|---|
| CC1=CC2CC[SiH2]C2=CC1 | 389 ± 3 | 80 ± 3 |  |
| C=C1C=CC([SiH2]CC)=CC1 | 392 ± 4 | 132 ± 3 |  |

---

C=C=C1SC1(C)OC

| product | barrier (kJ/mol) | reaction energy (kJ/mol) | kind |
|---|---|---|---|
| C=C=C([S-])/C(C)=[O+]/C | 109 ± 9 | 88 ± 9 | ring opening |
| C=C1C(=S)C1(C)OC | 111 ± 3 | 37 ± 2 | [1,3] shift of a group |
| C=C=C(S)C(=C)OC | 126 ± 2 | -27 ± 2 |  |
| C=CC(=S)C(=C)OC | 169 ± 2 | -90 ± 2 |  |
| C#C/C(S)=C(/C)OC | 203 ± 3 | -20 ± 2 |  |
| C=C(C)C(=S)C(C)=O | 226 ± 2 | -189 ± 2 |  |

---

N=C1C/C(=C/[SiH3])N1

| product | barrier (kJ/mol) | reaction energy (kJ/mol) | kind |
|---|---|---|---|
| NC1=N/C(=C\[SiH3])C1 | 257 ± 2 | 11 ± 2 | [1,3] hydrogen shift |
| N=C1CC(C[SiH3])=N1 | 332 ± 2 | 17 ± 2 |  |
| [NH-]C1=C/C(=C/[SiH3])[NH2+]1 | 361 ± 2 | 139 ± 2 | hydrogen shift |
| C/C(=C/[SiH3])NC#N | 368 ± 2 | -31 ± 2 |  |

---

CN1CC1(F)CSCO

| product | barrier (kJ/mol) | reaction energy (kJ/mol) | kind |
|---|---|---|---|
| C=[N+](C)[C-](F)CSCO | 190 ± 3 | 111 ± 3 | ring opening |
| C=O.CN1CC1(F)CS | 239 ± 3 | 93 ± 3 | loss of formaldehyde |
| CN1C=C1CSCO.F | 284 ± 3 | 232 ± 3 | loss of hydrogen fluoride |
| C/N=C(\CF)CSCO | 284 ± 9 | -42 ± 3 |  |
| CN1CC1(F)C=S.CO | 299 ± 3 | 124 ± 3 | loss of methanol |